Partners for C[Si](C)(Cl)CC(F)F: lowest computed barriers found (gas phase, electronic energies; reactants and products apart; closed-shell steps only)

barrier and reaction energy in kcal/mol
methylborane → CBC[Si](C)(Cl)CC(F)F.[H][H]   22.2 ± 0.7   -1.5 ± 0.7
hydroxyborane → C[SiH](C)CC(F)F.OBCl   29.9 ± 0.7   4.2 ± 0.7
dimethylborane → CB(C)C(C(F)F)[Si](C)(C)Cl.[H][H]   33.0 ± 0.8   -1.3 ± 0.8
phosphaethene → C[Si](C)(CPCl)CC(F)F   39.2 ± 0.7   -13.3 ± 0.7
water → C.C[Si](O)(Cl)CC(F)F   46.5 ± 0.6   -25.6 ± 0.6
phenol → C.C[Si](Cl)(CC(F)F)Oc1ccccc1   48.6 ± 1.1   -25.9 ± 1.1
hydrazine → CC(F)F.C[Si](C)(Cl)NN   52.7 ± 0.7   -15.7 ± 0.7
dimethylamine → CNC[Si](C)(C)CC(F)F.Cl   64.0 ± 0.8   28.2 ± 0.8
hydrogen cyanide → C/C=N\[Si](C)(Cl)CC(F)F   65.6 ± 0.7   -18.1 ± 0.7
2-methoxybutadiene → C=C[C@](C)(C[Si@](C)(Cl)CC(F)F)OC   73.6 ± 2.2   -13.2 ± 1.0